Easiest reactions found, calculated (gas phase, electronic energies; reactants and products apart; from a machine-learned potential)

Reactions of C[C@@H]1[C@H]2[C@@H](S)[C@H]12
  C[C@H]1C[C@@H]1C=S   barrier 48.2 ± 0.5 kcal/mol, energy change -21.8 ± 0.5 kcal/mol
  C[C@H]1C=C[C@@H]1S   barrier 55.6 ± 0.4 kcal/mol, energy change -16.1 ± 0.4 kcal/mol
  CC1=CC(S)C1   barrier 62.1 ± 0.4 kcal/mol, energy change -18.9 ± 0.4 kcal/mol
Reactions of C=C(CC[SiH3])C(C)(CC)SS
  CCC1(C)S(=S)C1(C)CC[SiH3]   barrier 20.9 ± 0.8 kcal/mol, energy change 5.8 ± 0.8 kcal/mol
  C=C(CC)C(=C)CC[SiH3].SS   barrier 53.2 ± 2.1 kcal/mol, energy change 24.5 ± 0.8 kcal/mol
  CC[C@]1(C)SSC[C@@H]1CC[SiH3]   barrier 57.1 ± 2.1 kcal/mol, energy change -11.9 ± 0.8 kcal/mol
  CC[C@](C)(SS)[C@@]1(C)CC[SiH2]1   barrier 73.4 ± 0.8 kcal/mol, energy change -3.1 ± 0.8 kcal/mol
Reactions of C[C@H](O)[C@H](OCCN)PCCl
  C=[PH](Cl)C(OCCN)C(C)O   barrier 47.7 ± 0.8 kcal/mol, energy change 7.8 ± 0.8 kcal/mol  ([1,2] shift of a group)
  C=P[C@@H](OCCN)[C@H](C)O.Cl   barrier 58.4 ± 0.8 kcal/mol, energy change 18.0 ± 0.8 kcal/mol  (loss of hydrogen chloride)
  C/C=C/OCCN.OPCCl   barrier 62.9 ± 0.8 kcal/mol, energy change 5.1 ± 0.8 kcal/mol
  C/C=C(\OCCN)PCCl.O   barrier 70.0 ± 0.8 kcal/mol, energy change 12.1 ± 0.8 kcal/mol  (loss of water)
Reactions of C[C@H](P)[C@@](C)(N)C=O
  C/C(N)=C/O.C=CP   barrier 52.3 ± 0.6 kcal/mol, energy change 29.2 ± 0.6 kcal/mol
  C[C-](P)C(C)([NH3+])C=O   barrier 67.4 ± 0.6 kcal/mol, energy change 53.2 ± 0.6 kcal/mol  ([1,3] hydrogen shift)
  C[C@@H]1POC[C@]1(C)N   barrier 68.0 ± 0.6 kcal/mol, energy change -18.1 ± 0.6 kcal/mol
  C[C@@H]1P[C@@H](O)[C@]1(C)N   barrier 70.7 ± 0.6 kcal/mol, energy change 4.2 ± 0.6 kcal/mol
  CC(=N)C=O.CCP   barrier 99.4 ± 0.6 kcal/mol, energy change 16.1 ± 0.6 kcal/mol
Reactions of O=C1ONC(=O)C(O)O1
  O=C=O.O=[NH+]/C(O)=C/[O-]   barrier 27.8 ± 0.6 kcal/mol, energy change 3.7 ± 0.6 kcal/mol  (loss of carbon dioxide)
  O=C=O.O=CC(=O)NO   barrier 33.5 ± 0.6 kcal/mol, energy change -10.0 ± 0.6 kcal/mol  (loss of carbon dioxide)
  O=CC(=O)NOC(=O)O   barrier 45.3 ± 0.7 kcal/mol, energy change -1.6 ± 0.6 kcal/mol
  O=C1ON=C(O)C(O)O1   barrier 49.7 ± 0.6 kcal/mol, energy change 4.8 ± 0.6 kcal/mol  ([1,3] hydrogen shift)
  O=CNOC(=O)OC=O   barrier 92.3 ± 0.7 kcal/mol, energy change 0.9 ± 0.6 kcal/mol
Reactions of CC/C(=C(/C)[C@H](C)N)[C@H](C)Cl
  C=C/C(CC)=C(\C)C(C)N.Cl   barrier 49.3 ± 0.8 kcal/mol, energy change 16.8 ± 0.8 kcal/mol  (loss of hydrogen chloride)
Reactions of C/C=N\C1=CCSS1
  C=C/N=C1\CCSS1   barrier 36.1 ± 0.6 kcal/mol, energy change -4.1 ± 0.6 kcal/mol  ([1,5] hydrogen shift)
Reactions of FC1(Cl)C=[C-][NH+]=C1
  FC1=C[C]NC1Cl   barrier 10.2 ± 0.5 kcal/mol, energy change -25.0 ± 0.5 kcal/mol  ([1,2] shift of a group)
Reactions of N#COC(=O)N1C=N1
  N#COC(=O)N=C=N   barrier 25.4 ± 2.1 kcal/mol, energy change -59.4 ± 0.6 kcal/mol
  O=C=NC1N2C(=O)N12   barrier 28.7 ± 0.6 kcal/mol, energy change -23.9 ± 0.6 kcal/mol
  C#[N+]/N=C(\[O-])OC#N   barrier 34.4 ± 0.6 kcal/mol, energy change -14.5 ± 0.6 kcal/mol  (ring opening)
Reactions of C=CC1CN=N1.OC1CC=C1F
  OC1=C(F)[C@H](CC[C@@H]2CN=N2)C1   barrier 31.8 ± 0.8 kcal/mol, energy change -29.9 ± 0.8 kcal/mol  (addition)
  C=CC1=NN([C@H]2C[C@@H](O)[C@@H]2F)C1   barrier 35.9 ± 0.8 kcal/mol, energy change -35.7 ± 0.8 kcal/mol  (addition)
  C=C[C@H]1CNN1[C@H]1CC(O)=C1F   barrier 36.7 ± 0.8 kcal/mol, energy change -16.5 ± 0.8 kcal/mol  (addition)
  C=C[C@H]1C=NN1[C@H]1C[C@H](O)[C@@H]1F   barrier 40.7 ± 0.9 kcal/mol, energy change -27.9 ± 0.8 kcal/mol  (addition)
Reactions of B[C@]1(/C=N/N)CCO[C@@H]1C
  BN(N)/C=C1/CCOC1C   barrier 11.9 ± 0.7 kcal/mol, energy change -22.8 ± 0.7 kcal/mol  ([1,3] shift of a group)
  B[C@]1(C#N)CCO[C@@H]1C.N   barrier 57.8 ± 0.7 kcal/mol, energy change -21.7 ± 0.7 kcal/mol  (loss of ammonia)
  BC(C=C)(/C=N/N)CCO   barrier 66.3 ± 0.7 kcal/mol, energy change 12.1 ± 0.7 kcal/mol
Reactions of CC/C=C1/COC(O)S1
  CC/C=C(\S)COC=O   barrier 35.8 ± 0.6 kcal/mol, energy change -4.4 ± 0.6 kcal/mol
  CC/C=C(/CO)SC=O   barrier 44.7 ± 0.7 kcal/mol, energy change 1.7 ± 0.6 kcal/mol
  C=C(CCC)SC(=O)O   barrier 71.1 ± 0.6 kcal/mol, energy change -17.1 ± 0.6 kcal/mol